Isomers by computed energy, kcal/mol (gas phase, no zero-point energy; best shapes found; machine-learned potential)

| isomer | energy |
|---|---|
| CC1=CC2=NSSC2O1 | 0.0 |
| CC1=C/C(=N/S)C(=S)O1 | 3.7 ± 2.1 |
| CC1=C/C(=[NH+]/[S-])C(=S)O1 | 8.7 ± 2.1 |
| CC1=CC(N=S)C(=S)O1 | 31.7 ± 2.1 |
| C=C1OC(=S)[C@H]2[C@@H]1N2S | 35.3 ± 2.1 |

| isomer | energy |
|---|---|
| C=CC(C#CCC)CC=S | 0.0 |
| CCC=C=CCC1C=CS1 | 0.4 ± 0.7 |
| CCC#C[C@H]1C[C@H]2SC[C@@H]12 | 1.6 ± 0.7 |